Isomers by computed energy, kJ/mol (gas phase, electronic energies; best shapes found; from a machine-learned potential)

FC1(N=S)NSCOO1 < OOCS/N=C(\F)N=S < [O-]OCS/[NH+]=C(\F)N=S
0, 20 ± 9, 101 ± 9

---

CCC1=CC(O)CC1 < CC/C(C)=C\CC=O < CC/C(C)=C/CC=O < CC/C(C)=C/C=C\O < CC[C@@H]1C[C@H]1CC=O < C=C(CC)[C@@H]1C[C@@H]1O
0, 33 ± 1, 34 ± 1, 48 ± 1, 66 ± 1, 110 ± 1

---

CC[C@@H](C)[C@@H](Br)N(C)C < CC[C@H](Br)[C@H](C)N(C)C < CC[C@H]([C@H](C)Br)N(C)C
0, 30 ± 3, 37 ± 3

---

CC#CC[S-] < C[C-]=C=CS < [CH2-]C#CCS < CC1=[C-]CS1
0, 108 ± 2, 109 ± 2, 116 ± 2